Loss of hydrogen chloride: 6 computed examples (gas phase, no zero-point energy; reactants and products apart; closed-shell steps only; from a machine-learned potential)

(barrier, reaction energy; kJ/mol)
CN=C=C(C)C(O)(S)Cl → CN=C=C(C)C(O)=S.Cl: 72 ± 3, -18 ± 3
CC(C)(C)CC(=O)Cl.c1c[nH]cn1 → CC(C)(C)C=C=O.Cl.c1c[nH]cn1: 113 ± 4, +120 ± 4
C=CCC(=O)Cl → C=CC=C=O.Cl: 190 ± 2, +103 ± 2
CCC(Cl)C1(C)CCCCC1 → C/C=C/C1(C)CCCCC1.Cl: 217 ± 3, +99 ± 3
CO/C(C)=N/[C@@H](F)[C@@H](C)Cl → C/C=C(F)\N=C(/C)OC.Cl: 267 ± 3, +72 ± 3
CC(C)(C)CC(=O)Cl → CC1(C)CC(=O)C1.Cl: 284 ± 2, +112 ± 2